Loss of methanol: 15 computed examples (electronic energies, gas phase; products apart; closed-shell steps only)

(barrier, reaction energy; kcal/mol)
COC(CP(C)C)(OC)SC>>CO.CO/C(=C/P(C)C)SC  59.0 ± 0.8  18.0 ± 0.8
COC(N)=C=CC=N>>CO.N=C=C=CC=N  61.9 ± 0.6  25.1 ± 0.6
CC#CCC(OC)OC>>CC#C/C=C/OC.CO  63.3 ± 0.4  16.7 ± 0.4
COCC(C)(OC)OC>>C=C(COC)OC.CO  65.7 ± 0.4  20.1 ± 0.4
C=CCC(CP(C)C)(OC)OC>>C=CC/C(=C/P(C)C)OC.CO  65.8 ± 0.9  21.8 ± 0.8
COC(C)(OC)S(C)(=O)=O>>C=C(OC)S(C)(=O)=O.CO  69.8 ± 0.7  24.2 ± 0.7
COC(CB(O)O)(OC)OC>>CO.COC(=CB(O)O)OC  70.0 ± 0.8  19.1 ± 0.8
COC(C)(CO)OC>>CO.CO/C(C)=C\O  70.3 ± 0.3  20.1 ± 0.3
COCC(OC)(OC)[Si](C)(C)C>>CO.COCC1(OC)C[Si]1(C)C  72.2 ± 0.9  34.3 ± 0.8
COC(C)(OC)C1CC1>>CO.COC(C)=C1CC1  73.3 ± 0.4  30.6 ± 0.4
CO[C@]1(C[C@@H](C)F)CS1>>CC(F)CC1=CS1.CO  76.1 ± 0.6  49.3 ± 0.6
COC(C)(OC)C1CO1>>CO.CO/C(C)=C1\CO1  76.3 ± 0.4  31.5 ± 0.4
COCC(OC)OC>>C=C(OC)OC.CO  80.5 ± 0.3  12.4 ± 0.3
COC(CCCO)(OC)C(F)F>>CO.COC(CCCO)=C(F)F  87.8 ± 0.9  31.3 ± 0.8
CCCC(OC)OC>>CO.COC1CCC1  97.9 ± 0.3  25.6 ± 0.3